Computed reactions and their energies (gas phase, no zero-point energy; reactants and products apart; closed-shell steps only; ±0.03 eV)

Reactant: O=C1OCN=C(F)NS1
Product: C=N/C(F)=[NH+]\[S-].O=C=O
Reaction energy: 0.39 eV

Reactant: O=C1OCN=C(F)NS1
Product: F.O=C1OCN=C=NS1
Reaction energy: 1.32 eV

Reactant: C=C(C)O/N=C(/N)Br
Product: Br.C=C(C)ON=C=N
Reaction energy: 1.22 eV

Reactant: C=C(C)O/N=C(/N)Br
Product: C=C=C.NC(Br)N=O
Reaction energy: 2.22 eV

Reactant: C=NC(=S)SN.PNCC=S
Product: C/N=C(/SN)SPNCC=S
Reaction energy: -1.39 eV

Reactant: C=NC(=S)SN.PNCC=S
Product: C=NC(SN)SPNCC=S
Reaction energy: -0.88 eV

Reactant: C=NC(=S)SN.PNCC=S
Product: NS/C(S)=N/CC(=S)CNP
Reaction energy: -1.01 eV

Reactant: CB/C=C(/C)O.ClCC1C=N1
Product: CBCC(C)(O)N1C=C1CCl
Reaction energy: 0.70 eV

Reactant: C#CC(=O)NCF
Product: C#C/C(O)=N\CF
Reaction energy: 0.58 eV

Reactant: C#CC(=O)NCF
Product: C#CC(=O)N=C.F
Reaction energy: 1.10 eV

Reactant: C#CC(=O)NCF
Product: C=C=C=O.N=CF
Reaction energy: 1.36 eV

Reactant: C#CC(=O)NCF
Product: O=C=C=CNCF
Reaction energy: 0.15 eV

Reactant: C#CC(=O)NCF
Product: C#C.O=C=NCF
Reaction energy: 0.82 eV

Reactant: C#CC(=O)NCF
Product: C=C1O/C1=N\CF
Reaction energy: 1.37 eV

Reactant: C#CC(=O)NCF
Product: C#C[C-](O)/[NH+]=C/F
Reaction energy: 2.59 eV

Reactant: NC1(F)NC(CO)=C1F
Product: N=C(CO)/C(F)=C(/N)F
Reaction energy: -0.88 eV

Reactant: NC1(F)NC(CO)=C1F
Product: N=C(CO)/C(F)=C(\N)F
Reaction energy: -0.94 eV

Reactant: NC1(F)NC(CO)=C1F
Product: F.NC1=NC(CO)=C1F
Reaction energy: 1.28 eV

Reactant: NC1(F)NC(CO)=C1F
Product: N=C(F)N/C(=C/F)CO
Reaction energy: -1.10 eV

Reactant: NC1(F)NC(CO)=C1F
Product: F.N=C1NC(CO)=C1F
Reaction energy: 0.51 eV

Reactant: NC1(F)NC(CO)=C1F
Product: N[C@@]1(F)N[C@@]2(CO2)[C@H]1F
Reaction energy: -0.13 eV

Reactant: NC1(F)NC(CO)=C1F
Product: N[C@@]1(F)N2[C@@H](CO)[C@@]21F
Reaction energy: 0.51 eV

Reactant: CCC1C/C(=N\C)C1=O
Product: C/N=C1\CC=C1O.C=C
Reaction energy: 1.53 eV

Reactant: CCC1C/C(=N\C)C1=O
Product: CCC(=C=O)C/C=N\C
Reaction energy: 0.24 eV

Reactant: CCC1C/C(=N\C)C1=O
Product: C=NC1=C(O)C(CC)C1
Reaction energy: 0.35 eV

Reactant: CCC1C/C(=N\C)C1=O
Product: CCC1=C(O)/C(=N/C)C1
Reaction energy: 0.23 eV

Reactant: COc1coc(=O)s1
Product: COc1[c-][oH+]c(=O)s1
Reaction energy: 3.47 eV